Calculated reactions, lowest barriers found (gas phase, no zero-point energy; reactants and products apart; closed-shell steps only)

Reactant: CC1=C(C)C(C)(F)CCO1
Product: CC1=CCOC(C)=C1C.F
Barrier: 50.5 ± 0.7 kcal/mol
Reaction energy: 15.7 ± 0.7 kcal/mol

Reactant: CC1=C(C)C(C)(F)CCO1
Product: C=C1CCOC(C)=C1C.F
Barrier: 51.8 ± 0.7 kcal/mol
Reaction energy: 14.0 ± 0.7 kcal/mol

Reactant: CC1=C(C)C(C)(F)CCO1
Product: C=C.CC(=O)/C(C)=C(/C)F
Barrier: 62.4 ± 0.7 kcal/mol
Reaction energy: 29.9 ± 0.7 kcal/mol

Reactant: CC1=C(C)C(C)(F)CCO1
Product: CC(=O)[C@@]1(C)CC[C@]1(C)F
Barrier: 68.5 ± 2.1 kcal/mol
Reaction energy: 4.3 ± 0.7 kcal/mol

Reactant: CC1=C(C)C(C)(F)CCO1
Product: C=C[C@@](C)(F)[C@H](C)C(C)=O
Barrier: 73.7 ± 0.7 kcal/mol
Reaction energy: 6.6 ± 0.7 kcal/mol

Reactant: CC1=C(C)C(C)(F)CCO1
Product: C/C=C(\C)C(C)(F)CC=O
Barrier: 101.0 ± 0.7 kcal/mol
Reaction energy: 10.1 ± 0.7 kcal/mol

* * *

Reactant: CN1NC/C(=C\C=O)C1CN
Product: CN1NC=C(/C=C\O)C1CN
Barrier: 34.1 ± 0.8 kcal/mol
Reaction energy: 3.0 ± 0.8 kcal/mol

Reactant: CN1NC/C(=C\C=O)C1CN
Product: C[NH+]1NC=C(/C=C/[O-])C1CN
Barrier: 62.8 ± 0.8 kcal/mol
Reaction energy: 37.8 ± 0.8 kcal/mol

Reactant: CN1NC/C(=C\C=O)C1CN
Product: C=NC(CN)/C(=C/C=O)CN
Barrier: 74.2 ± 0.8 kcal/mol
Reaction energy: -7.0 ± 0.8 kcal/mol

* * *

Reactant: CC(C=O)CCN(C)C
Product: C/C(=C\O)CCN(C)C
Barrier: 75.5 ± 0.6 kcal/mol
Reaction energy: 8.4 ± 0.6 kcal/mol

Reactant: CC(C=O)CCN(C)C
Product: C=CCCN(C)C.C=O
Barrier: 79.8 ± 0.6 kcal/mol
Reaction energy: 33.5 ± 0.6 kcal/mol

Reactant: CC(C=O)CCN(C)C
Product: C.CN(C)CCC=C=O
Barrier: 88.5 ± 0.6 kcal/mol
Reaction energy: 19.5 ± 0.6 kcal/mol

* * *

Reactant: S/C=C\S
Product: S=CCS
Barrier: 40.8 ± 0.3 kcal/mol
Reaction energy: 0.5 ± 0.3 kcal/mol

Reactant: S/C=C\S
Product: S=CC=S.[H][H]
Barrier: 51.8 ± 0.3 kcal/mol
Reaction energy: 34.1 ± 0.3 kcal/mol

Reactant: S/C=C\S
Product: S[C]CS
Barrier: 64.3 ± 0.3 kcal/mol
Reaction energy: 45.3 ± 0.3 kcal/mol

Reactant: S/C=C\S
Product: C1=CS1.S
Barrier: 82.9 ± 2.0 kcal/mol
Reaction energy: 53.6 ± 0.3 kcal/mol

* * *

Reactant: C[C@@H]1CC[C@H](O)O[C@@H]1N(C)O
Product: C[C@H](CCC=O)[C@H](O)N(C)O
Barrier: 48.8 ± 0.8 kcal/mol
Reaction energy: 9.1 ± 0.8 kcal/mol

Reactant: C[C@@H]1CC[C@H](O)O[C@@H]1N(C)O
Product: C=N[C@H]1O[C@@H](O)CC[C@H]1C.O
Barrier: 61.7 ± 0.8 kcal/mol
Reaction energy: -23.0 ± 0.8 kcal/mol

Reactant: C[C@@H]1CC[C@H](O)O[C@@H]1N(C)O
Product: CC[C@@H](C)[C@H](OC=O)N(C)O
Barrier: 84.9 ± 0.8 kcal/mol
Reaction energy: -3.5 ± 0.8 kcal/mol

* * *

Reactant: C[C@@H]1NCC[C@H](C)N1
Product: C/C=N/C(C)CCN
Barrier: 60.8 ± 0.6 kcal/mol
Reaction energy: 11.9 ± 0.6 kcal/mol

Reactant: C[C@@H]1NCC[C@H](C)N1
Product: C=CNC(C)CCN
Barrier: 75.1 ± 0.6 kcal/mol
Reaction energy: 15.9 ± 0.6 kcal/mol

Reactant: C[C@@H]1NCC[C@H](C)N1
Product: C=C[C@H](C)N[C@H](C)N
Barrier: 77.2 ± 0.6 kcal/mol
Reaction energy: 18.2 ± 0.6 kcal/mol

Reactant: C[C@@H]1NCC[C@H](C)N1
Product: C=CCCNC(C)N
Barrier: 78.9 ± 0.6 kcal/mol
Reaction energy: 19.6 ± 0.6 kcal/mol

Reactant: C[C@@H]1NCC[C@H](C)N1
Product: C=CNCCC(C)N
Barrier: 80.8 ± 0.6 kcal/mol
Reaction energy: 18.7 ± 0.6 kcal/mol

Reactant: C[C@@H]1NCC[C@H](C)N1
Product: C/C=N/C(C)NCC
Barrier: 107.5 ± 0.6 kcal/mol
Reaction energy: 15.4 ± 0.6 kcal/mol

* * *

Reactant: CC(=O)CN1NS1.NC(Cl)C(=O)O
Product: C[C@@](O)(CN1NS1)OC(=O)[C@@H](N)Cl
Barrier: 9.1 ± 0.9 kcal/mol
Reaction energy: -9.4 ± 0.9 kcal/mol

Reactant: CC(=O)CN1NS1.NC(Cl)C(=O)O
Product: C=C(CN1NS1)OC(O)(O)C(N)Cl
Barrier: 40.4 ± 0.9 kcal/mol
Reaction energy: 9.1 ± 0.9 kcal/mol

* * *

Reactant: O[C@@H]1ONC[C@]1(O)F
Product: F.O=C1CNOC1O
Barrier: 45.9 ± 0.6 kcal/mol
Reaction energy: 12.9 ± 0.6 kcal/mol

Reactant: O[C@@H]1ONC[C@]1(O)F
Product: O=CC(O)(F)CNO
Barrier: 49.1 ± 0.6 kcal/mol
Reaction energy: 5.1 ± 0.6 kcal/mol